Substitution at carbon, calculated reaction energy and barrier (electronic energies, gas phase; relative to separate molecules; products apart, ions in contact; closed-shell steps only)

(reaction energy, barrier; kJ/mol)
CC#CN=S.O=C=C[SiH3] → C/C([C]N=S)=C\[SiH3].[C-]#[O+]: -203 ± 9, 58 ± 9
CC(=O)CCCl.CS → C[SH+]CCC(C)=O.[Cl-]: 82 ± 2, 154 ± 2
C#CCCl.NN → C#CC[NH2+]N.[Cl-]: -52 ± 2, 201 ± 2
NN.OCCCl → N[NH2+]CCO.[Cl-]: -39 ± 2, 223 ± 2
CCl.NN → C[NH2+]N.[Cl-]: -51 ± 1, 227 ± 1
C=COC.CCCl → C=C[O+](C)CC.[Cl-]: 188 ± 2, 307 ± 2